Isomers, calculated energies in kcal/mol (gas phase, no zero-point energy; best shapes found; from a machine-learned potential)

O=CC(CF)CS  0.0
OC/C(=C\S)CF  8.8 ± 0.5
FCC1COSC1  9.5 ± 0.5
OCC(C=S)CF  9.6 ± 0.5
OC/C(=C/S)CF  9.9 ± 0.5
FC[C@@H]1CO[C@H]1S  18.1 ± 0.5

CC1(CN)COC[NH+]1[S-]  0.0
COCC(C)(CN)N=S  21.0 ± 2.1
C/[O+]=C/C(C)(CN)N[S-]  34.0 ± 2.1